Loss of hydrogen bromide: 10 computed examples (electronic energies, gas phase; ±0.6 kcal/mol)

(barrier; kcal/mol)
C[C@H](Cl)[C@](C)(Br)[SiH2]O>>Br.C=C([SiH2]O)C(C)Cl  50.5
O[C@H]1OC=C(F)[C@H]1Br>>Br.O=C1CC(F)=CO1  49.0
C/C(=C\O)C(C)(O)Br>>Br.CC(=O)/C(C)=C/O  16.6
C/C=C\CC(C)(Br)CC>>Br.C/C=C\C=C(\C)CC  45.1
C=N[C@H](C)[C@](Br)(CCl)SC>>Br.C=NC(C)/C(=C\Cl)SC  32.3
C/C=C\CC(C)(Br)CC>>Br.C/C=C\C/C(C)=C/C  45.6
CC1=C(C)/C(=C/O)C(Br)C1>>Br.CC1=C(C)C(C=O)=CC1  18.9
N/C(Br)=C(\Br)CO>>Br.N=C=C(Br)CO  36.9
C/C(=C\O)C(C)(O)Br>>Br.C=C(O)/C(C)=C/O  27.4
C=NC(O)(Br)OC>>Br.C=NC(=O)OC  7.3